Calculated reaction path (gas phase, no zero-point energy; machine-learned potential, ±0.6 kcal/mol)

C=CNC(C)=N → C=C/N=C(\C)N ([1,3] hydrogen shift)

14
reactant, positions in Å
C 1.41 -0.30 1.49
C 0.23 0.32 1.61
N -0.79 0.54 0.69
C -0.92 0.25 -0.65
C 0.24 -0.39 -1.36
N -2.04 0.57 -1.19
H 1.78 -0.76 0.59
H 2.04 -0.33 2.36
H -0.03 0.74 2.57
H -1.62 0.98 1.06
H 0.00 -0.47 -2.42
H 0.43 -1.38 -0.96
H 1.14 0.21 -1.24
H -2.03 0.33 -2.17

14
transition state, 41.8 kcal/mol above the reactant
C 1.28 -0.44 1.65
C 0.26 0.43 1.65
N -0.72 0.61 0.69
C -0.73 0.20 -0.58
C 0.42 -0.23 -1.42
N -2.00 0.28 -0.94
H 1.43 -1.16 0.86
H 1.98 -0.44 2.46
H 0.14 1.10 2.50
H -2.02 0.73 0.32
H 0.23 0.02 -2.47
H 0.55 -1.31 -1.35
H 1.33 0.25 -1.09
H -2.29 0.27 -1.90

14
product, -1.6 kcal/mol relative to the reactant
C 1.31 -0.59 1.71
C 0.48 0.45 1.60
N -0.71 0.49 0.88
C -0.76 0.21 -0.36
C 0.39 -0.03 -1.29
N -2.00 0.08 -0.95
H 1.11 -1.52 1.19
H 2.17 -0.54 2.35
H 0.68 1.35 2.18
H -2.77 0.42 -0.39
H 0.22 0.49 -2.24
H 0.48 -1.10 -1.52
H 1.32 0.31 -0.85
H -2.07 0.29 -1.93

Changing bonds at start, saddle and product (Å; atoms numbered as listed): N3–H10 1.01, 1.36, 2.42; N6–H10 2.32, 1.33, 1.01


NC(S)N1CCCC1=O → [NH3+]C([S-])N1CCCC1=O ([1,3] hydrogen shift)

19
reactant, positions in Å
N 1.17 -2.20 1.05
C 0.13 -1.23 1.23
S 0.36 -0.28 2.77
N -0.08 -0.33 0.10
C -1.40 0.06 -0.34
C -1.15 1.36 -1.12
C 0.33 1.30 -1.50
C 0.93 0.42 -0.43
O 2.10 0.36 -0.08
H 2.04 -1.72 0.88
H 0.97 -2.76 0.23
H -0.81 -1.75 1.38
H 1.46 0.35 2.33
H -1.84 -0.72 -0.97
H -2.05 0.22 0.52
H -1.33 2.21 -0.46
H -1.82 1.46 -1.98
H 0.82 2.27 -1.51
H 0.49 0.82 -2.46

19
transition state, 27.8 kcal/mol above the reactant
N 1.43 -1.61 1.39
C 0.02 -1.18 1.16
S -0.31 -0.47 2.80
N -0.08 -0.25 0.06
C -1.40 0.28 -0.25
C -1.10 1.51 -1.11
C 0.27 1.22 -1.70
C 0.91 0.27 -0.71
O 2.10 -0.01 -0.65
H 2.06 -1.17 0.70
H 1.53 -2.62 1.38
H -0.61 -2.04 0.94
H 1.22 -1.04 2.56
H -1.99 -0.47 -0.79
H -1.92 0.52 0.68
H -1.05 2.39 -0.47
H -1.87 1.68 -1.86
H 0.90 2.09 -1.83
H 0.21 0.71 -2.66

19
product, 10.6 kcal/mol relative to the reactant
N 1.42 -1.25 1.58
C -0.03 -1.32 1.09
S -1.09 -1.28 2.48
N -0.13 -0.21 0.15
C -1.37 0.56 -0.04
C -0.92 1.64 -1.02
C 0.19 0.97 -1.83
C 0.74 -0.06 -0.87
O 1.80 -0.68 -0.98
H 2.05 -1.17 0.76
H 1.59 -2.08 2.14
H -0.06 -2.26 0.52
H 1.47 -0.45 2.20
H -2.14 -0.08 -0.45
H -1.71 0.94 0.92
H -0.52 2.49 -0.47
H -1.75 2.00 -1.64
H 0.97 1.63 -2.18
H -0.20 0.43 -2.70

Changing bonds at start, saddle and product (Å; atoms numbered as listed): S3–H13 1.34, 1.65, 2.71; N1–H13 2.87, 1.32, 1.02


CN/N=C1\CN=CC1(C)O → CN/N=C1\C=NC=C1C.O (loss of water)

21
reactant, positions in Å
C -0.60 -1.79 2.08
N -1.63 -0.99 1.42
N -1.30 -0.45 0.19
C -0.22 0.21 0.06
C 0.80 0.71 1.05
N 1.44 1.86 0.40
C 1.03 1.94 -0.81
C 0.06 0.88 -1.27
C 0.72 -0.07 -2.27
O -1.09 1.46 -1.84
H -0.04 -2.40 1.37
H 0.10 -1.16 2.62
H -1.09 -2.43 2.80
H -2.45 -1.56 1.26
H 0.33 1.03 1.98
H 1.56 -0.03 1.30
H 1.37 2.73 -1.46
H 0.97 0.46 -3.18
H 0.02 -0.87 -2.50
H 1.63 -0.51 -1.85
H -1.84 0.93 -1.53

21
transition state, 68.1 kcal/mol above the reactant
C -0.19 -1.86 2.26
N -1.03 -1.83 1.07
N -0.70 -1.16 -0.04
C 0.08 -0.14 -0.01
C 0.75 0.75 0.98
N 1.78 1.41 0.30
C 1.52 1.35 -0.98
C 0.32 0.62 -1.24
C -0.30 0.36 -2.56
O -0.87 2.13 -0.43
H 0.86 -1.94 1.99
H -0.33 -0.96 2.86
H -0.48 -2.72 2.85
H -1.44 -2.72 0.82
H -0.19 1.65 0.63
H 0.94 0.50 2.01
H 2.09 1.91 -1.70
H -0.39 1.29 -3.11
H -1.28 -0.10 -2.44
H 0.33 -0.32 -3.13
H -1.72 1.70 -0.30

21
product, 1.8 kcal/mol relative to the reactant
C -0.57 -1.44 2.24
N -1.06 -1.72 0.92
N -0.68 -1.15 -0.20
C 0.31 -0.31 -0.27
C 1.28 0.28 0.69
N 2.03 1.16 0.10
C 1.63 1.20 -1.26
C 0.62 0.35 -1.54
C -0.04 0.06 -2.84
O -1.43 1.96 1.31
H 0.47 -1.76 2.35
H -0.64 -0.37 2.44
H -1.19 -1.98 2.95
H -1.90 -2.26 0.81
H -0.64 2.51 1.37
H 1.39 0.07 1.73
H 2.13 1.88 -1.93
H 0.23 0.81 -3.58
H -1.13 0.06 -2.73
H 0.24 -0.92 -3.21
H -1.31 1.51 0.47

Bond lengths, start to saddle to product (Å; atoms in order): C5–H15 1.09, 1.34, 3.02; C8–O10 1.41, 2.09, 3.86; O10–H15 4.10, 1.35, 0.96